Ring opening, calculated reaction energy and barrier (gas phase, electronic energies; closed-shell steps only)

(reaction energy, barrier; kcal/mol)
BrC1NC2=C1N=C=NC2>>C=C1NC(Br)/C1=N/C#N  -47.3 ± 0.7  7.8 ± 0.6
CC1(OCCl)C=CO1>>C/C(=C\C=O)OCCl  -22.2 ± 0.6  16.7 ± 0.6
CCC1=CC(OC)C1>>C=C(/C=C/OC)CC  -11.4 ± 0.3  28.1 ± 0.3
N#CC1(F)CC=C1Br>>C=C/C(Br)=C(/F)C#N  -7.6 ± 0.6  32.2 ± 0.6
CC1(F)CC=C1COC(=O)O>>C=C/C(COC(=O)O)=C(\C)F  -7.0 ± 0.8  34.2 ± 0.8
COCC1(C)C=CC1>>C=C/C=C(/C)COC  -9.9 ± 0.3  35.3 ± 0.4
CC(C=O)C1=NCC1>>C=NC(=C)C(C)C=O  -1.7 ± 0.6  36.1 ± 0.6
CC1C=NC1=C=O>>C/C=C/N=C=C=O  8.0 ± 0.5  38.8 ± 0.6
C[C@H]1NN=C1[C@@]1(C)CN1>>C=[NH+][C-](C)C1=NNC1C  9.9 ± 0.7  39.3 ± 0.6
CC[C@H](CCS)[C@H]1CN1>>[CH2-]/[NH+]=C/C(CC)CCS  23.8 ± 0.6  49.4 ± 0.7
C=C(C)C1(O)CO1>>C=[O+][C-](O)C(=C)C  36.5 ± 2.0  52.2 ± 2.0
C=C1CNSC1=O>>C=C(C#[O+])CN[S-]  56.2 ± 2.1  59.4 ± 2.1
NN1CCC2=NCCC1(F)P2>>N/[N+]1=C(\F)CC/N=C(\[PH-])CC1  38.2 ± 0.8  64.3 ± 2.1